Calculated relative energies of isomers, kJ/mol (gas phase, electronic energies; best shapes found; machine-learned potential, ±2 kJ/mol)

NCNC(=O)NCCl  0
NC/N=C(\O)NCCl  49
NCN/C(O)=N\CCl  63
NC/N=C(/O)NCCl  81
NC[NH2+]/C([O-])=N/CCl  126

---

CC(=O)CNC(=O)Nc1ccncc1  0
CC(=O)C[NH2+]/C([O-])=N/c1ccncc1  117
CC(=O)CNC(=O)/N=C1\C=CN=CC1  126

---

COCNC(=O)NO  0
COCN/C(O)=N\O  45
COC/N=C(/O)NO  90
COC/N=C(\[O-])[NH2+]O  110
COC[NH2+]/C([O-])=N/O  127

---

CS(=O)(=O)NC(N)=O  0
CS(=O)(=O)/N=C(\N)O  30
CS(=O)(=O)NC(=N)O  71
CS(=O)(O)=NC(N)=O  102
CS(=O)([O-])=NC([NH3+])=O  105
CS(=N)(=O)OC(N)=O  123
C=S(=O)(O)NC(N)=O  199

---

CCC1(CN)CP1  0
CC/C(=C\N)CP  0
CCC(C=N)CP  7

---

COCNC(=O)NC(C)C  0
COC/N=C(\[O-])[NH2+]C(C)C  138
COC[NH2+]/C([O-])=N/C(C)C  145